[R]C(C=C)OC=N: calculated barriers for 5 substituents R (gas phase, electronic energies; products apart; closed-shell steps only; lowest routes found; from a machine-learned potential, ±0.6 kcal/mol)

R = methoxycarbonyl: C=CC(OC=N)C(=O)OC → C=CC(O)C(=O)OC.[C-]#[NH+]

R,barrier / kcal/mol,reaction energy / kcal/mol
methoxycarbonyl,69.4,25.4
cyano,72.7,26.5
methylthio,73.6,25.5
aminomethyl,75.8,25.8
dimethylphosphino,76.4,28.9